Calculated reactions, lowest barriers found (gas phase, no zero-point energy; products apart; closed-shell steps only)

Reactions of CCOC(C)C1=CC1=O

| product | barrier (eV) | reaction energy (eV) | kind |
|---|---|---|---|
| C/C=C1/CC1=O.CC=O | 2.16 ± 0.02 | 0.52 ± 0.02 | loss of acetaldehyde |
| C[C@@H]1CC(=C=O)[C@H](C)O1 | 2.18 ± 0.02 | -1.70 ± 0.02 |  |
| C[C@@H]1O[C@H](C)[C@H]1C=C=O | 2.56 ± 0.02 | -1.04 ± 0.02 |  |
| CCOC(C)C#CC=O | 2.67 ± 0.02 | -0.22 ± 0.02 |  |
| C[C@@H]1OCC[C@@H]1C=C=O | 2.75 ± 0.02 | -1.56 ± 0.02 |  |
| CCO/C(C)=C1C=C\1O | 3.38 ± 0.02 | 1.03 ± 0.02 | [1,5] hydrogen shift |
| C[C@@H]1O[C@@H](C)[C@H]2C(O)=C21 | 4.35 ± 0.02 | 0.57 ± 0.02 |  |

* * *

Reactions of CON(CCO)SC(C)C#N

| product | barrier (eV) | reaction energy (eV) | kind |
|---|---|---|---|
| C=CN(OC)SC(C)C#N.O | 3.16 ± 0.03 | 0.45 ± 0.03 | loss of water |

* * *

Reactions of CC1NC1=S

| product | barrier (eV) | reaction energy (eV) | kind |
|---|---|---|---|
| CC1SC1=N | 1.12 ± 0.02 | -0.61 ± 0.02 | [1,3] shift of a group |
| CC1N=C1S | 2.40 ± 0.02 | 0.15 ± 0.02 | [1,3] hydrogen shift |
| CC(=N)C=S | 2.72 ± 0.09 | -0.81 ± 0.02 |  |
| CC(=S)C=N | 2.85 ± 0.09 | -0.83 ± 0.02 |  |

* * *

Reactions of CC/C=C(/CN)N=S

| product | barrier (eV) | reaction energy (eV) | kind |
|---|---|---|---|
| C/C=C\C(CN)=N/S | 0.76 ± 0.09 | -0.64 ± 0.09 | [1,5] hydrogen shift |
| CC/C=C1/CNSN1 | 1.85 ± 0.09 | -0.53 ± 0.09 |  |

* * *

Reactions of CCOC#COC#N

| product | barrier (eV) | reaction energy (eV) | kind |
|---|---|---|---|
| C=C.N#COC=C=O | 1.34 ± 0.03 | -0.71 ± 0.03 | loss of ethylene |

* * *

Reactions of C[SiH2][C@@]1(C)OCCO[C@H]1O

| product | barrier (eV) | reaction energy (eV) | kind |
|---|---|---|---|
| CC1=COCCO1.C[SiH2]O | 1.83 ± 0.03 | -0.55 ± 0.03 |  |
| C[SiH2]C(C)(C=O)OCCO | 2.05 ± 0.03 | 0.42 ± 0.03 |  |
| C[C@H]1[C@H](O)OCCO[Si@@H]1C | 2.66 ± 0.03 | -1.81 ± 0.03 |  |
| C=C([SiH2]C)C(O)OCCO | 2.92 ± 0.03 | 0.46 ± 0.03 |  |
| C=COC(C)([SiH2]C)C(O)O | 3.64 ± 0.03 | 0.37 ± 0.03 |  |
| C[SiH2]C(C)OCCOC=O | 3.72 ± 0.03 | -0.03 ± 0.03 |  |

* * *

Reactions of CNCC(N)NB(S)S

| product | barrier (eV) | reaction energy (eV) | kind |
|---|---|---|---|
| CNCC([NH3+])N=[B-](S)S | 2.02 ± 0.03 | 1.45 ± 0.03 | [1,3] hydrogen shift |
| CNCC(N)[NH2+]B([S-])S | 2.09 ± 0.03 | 0.63 ± 0.03 |  |
| CNCC=N.NB(S)S | 2.55 ± 0.03 | 0.80 ± 0.03 |  |
| N=CNB(S)S.[CH2-][NH2+]C | 2.95 ± 0.03 | 3.33 ± 0.03 |  |
| CN/C=C/NB(S)S.N | 3.33 ± 0.03 | 0.66 ± 0.03 | loss of ammonia |
| CNC(CN)NB(S)S | 4.15 ± 0.03 | 0.08 ± 0.03 |  |

* * *

Reactions of N=NC(=S)C=O

| product | barrier (eV) | reaction energy (eV) | kind |
|---|---|---|---|
| N#N.[O-]C=C=[SH+] | 0.82 ± 0.02 | -0.46 ± 0.02 | loss of nitrogen |
| N#N.OC=C=S | 0.90 ± 0.02 | -1.64 ± 0.02 | loss of nitrogen |
| NN=C=S.[C-]#[O+] | 1.22 ± 0.02 | -0.74 ± 0.02 | loss of carbon monoxide |
| O=CC1=NNS1 | 1.36 ± 0.02 | -0.04 ± 0.02 | ring closure (ring of 4) |
| N=N[C@@]12O[C@@H]1S2 | 2.47 ± 0.02 | 2.30 ± 0.02 |  |